Partners for O=CCS(=O)(=O)Cl: lowest calculated barriers found (gas phase, electronic energies; reactants and products apart; from a machine-learned potential, ±0.7 kcal/mol)

barrier and reaction energy in kcal/mol
pyridine → O=S(=O)(Cl)/C=C/O.c1ccncc1   11   4
formic acid → O=COC(O)CS(=O)(=O)Cl   11   -14
dimethylamine → CN(C)C(O)CS(=O)(=O)Cl   16   -20
methylamine → CNC(O)CS(=O)(=O)Cl   17   -20
isoprene → CC1=CCC(CS(=O)(=O)Cl)OC1   22   -29
hydrogen cyanide → N=CO/C=C/S(=O)(=O)Cl   35   -4